Loss of ethylene, calculated (gas phase, electronic energies; products apart; closed-shell steps only; from a machine-learned potential)

(reaction energy; eV)
CCN1C(=S)[C@](C)(N)C[C@H]1C>>C=C.C[C@@H]1C[C@@](C)(N)C(=S)N1  +1.12 ± 0.03
CCC(CC)[Si@H]1C[C@H](C)C1=O>>C=C.CCC[Si@H]1C[C@H](C)C1=O  +1.06 ± 0.03
CCO/C(C)=C(/C)N>>C=C.CC(=O)C(C)N  +0.39 ± 0.02
CCC[C@H](C)[C@@H](O)CS>>C=C.CC(C)C(O)CS  +1.08 ± 0.03
CCNC(=S)OC(=O)N=O>>C=C.NC(=S)OC(=O)N=O  +1.05 ± 0.09
CCS/C(=C(/C)O)C(C)C>>C=C.CC(C)C(=S)C(C)O  +1.13 ± 0.03
CCC(BN)C(C)C>>C=C.CC(C)CBN  +1.00 ± 0.02
C#CSCC>>C=C.C=C=S  +0.51 ± 0.02
CCN1C=NC(S)OS1>>C=C.SC1NC=NSO1  +0.83 ± 0.03
CCOC(=O)C(O)C=O>>C=C.O=CC(O)C(=O)O  +0.72 ± 0.02
CCO/C=C/CN=O>>C=C.O=CCCN=O  +0.45 ± 0.02
CCN(CO)CF>>C=C.OCNCF  +0.80 ± 0.02